Calculated barriers (gas phase, no zero-point energy; relative to separate molecules; closed-shell steps only; from a machine-learned potential)

reaction, barrier (kcal/mol)
C/C=C/C1(/C(O)=C/CN)CC1 -> C=CC(=O)C1(/C=C/C)CC1.N | 27 ± 1
C/C=C/C1(/C(O)=C/CN)CC1 -> C=C(O)C1(/C=C/C)CC1.C=N | 107 ± 1
CCC#CN=O.N=NC1CCO1 -> CC/C(=C\N=O)N/N=C1/CCO1 | 27 ± 1
CCC#CN=O.N=NC1CCO1 -> CC/C=C(\N=O)N/N=C1/CCO1 | 30 ± 1
C=C=C=C1CC[SiH]1S -> C=CC#CCC[SiH]=S | 22 ± 1
C=C=C=C1CC[SiH]1S -> C=C=C=CCC[SiH]=S | 40 ± 1
C=C=C=C1CC[SiH]1S -> C=C=C=C(CC)[SiH]=S | 47 ± 1
C=C=C=C1CC[SiH]1S -> C=CC#CCC[Si-]=[SH+] | 50 ± 1
N/C=C\C(O)CCl -> N=C/C=C/CCl.O | 41 ± 1
N/C=C\C(O)CCl -> N=C/C=C\CCl.O | 50 ± 1
CC1(Br)C=CO1.C[SiH2]C(F)Cl -> C[Si@@H]([C@H](F)Cl)[C@@H]1CO[C@@]1(C)Br | 64 ± 1
C=C1C(=O)ONC1F -> C=C1C=NOC1=O.F | 44 ± 1
C=C1C(=O)ONC1F -> C=C1OC1=O.N=CF | 64 ± 1
F[C@@]1(Cl)C[C@H]1S -> C=C(F)C(S)Cl | 43 ± 2
F[C@@]1(Cl)C[C@H]1S -> F[C@]1(S)C[C@@H]1Cl | 79 ± 1
F[C@@]1(Cl)C[C@H]1S -> F.SC1C=C1Cl | 82 ± 1
F[C@@]1(Cl)C[C@H]1S -> FC1(Cl)C=C1.S | 82 ± 1
CC(P)(NO)/C(=N\O)OCO -> C=O.CC(P)(NO)C(=O)NO | 22 ± 1
CC(P)(NO)/C(=N\O)OCO -> CC(=[NH+]/[O-])/C(=N\O)OCO.P | 46 ± 1
CC(P)(NO)/C(=N\O)OCO -> CC(=N)/C(=N\O)OCO.OP | 48 ± 1
CC(P)(NO)/C(=N\O)OCO -> C=O.CC(P)(NO)/C(O)=N\O | 53 ± 1
CC(P)(NO)/C(=N\O)OCO -> CC(O)(NP)/C(=N\O)OCO | 61 ± 1
CC(P)(NO)/C(=N\O)OCO -> C.O=N/C(OCO)=C(\P)NO | 73 ± 1
CC(P)(NO)/C(=N\O)OCO -> C[C@@]1(NO)P[C@@]1(NO)OCO | 73 ± 1